Isomers, calculated energies in kcal/mol (gas phase, no zero-point energy; best shapes found; machine-learned potential, ±0.6 kcal/mol)

C=C1O[C@@](C)(F)C[C@@H]1O  0.0
C=C1[C@@H](O)CO[C@]1(C)F  6.0
C=C(F)C(O)CC(C)=O  8.6
C=C(C=O)C(C)(C)OF  85.3
C=C1[C@@H](O)C[C@]1(C)OF  100.6

N=CC(N)(CN)CS  0.0
N[C@@H]1NC[C@@]1(N)CS  7.8
NC[C@@]1(CS)N[C@@H]1N  13.3